Easiest reactions found, calculated (electronic energies, gas phase; reactants and products apart; closed-shell steps only)

Reactant: N#CCC#N.NN
Product: N#CCC(=N)NN
Barrier: 43.7 ± 0.5 kcal/mol
Reaction energy: -21.6 ± 0.5 kcal/mol

Reactant: N#CCC#N.NN
Product: C#N.N#CCNN
Barrier: 84.9 ± 0.5 kcal/mol
Reaction energy: +3.1 ± 0.5 kcal/mol

---

Reactant: CS(=O)(=O)C#N.NN
Product: CS(=O)(=O)C(=N)NN
Barrier: 32.9 ± 0.6 kcal/mol
Reaction energy: -30.4 ± 0.6 kcal/mol

Reactant: CS(=O)(=O)C#N.NN
Product: C#N.CS(=O)(=O)NN
Barrier: 42.0 ± 0.6 kcal/mol
Reaction energy: -19.4 ± 0.6 kcal/mol

Reactant: CS(=O)(=O)C#N.NN
Product: CS(=O)(O)(C#N)NN
Barrier: 43.8 ± 0.7 kcal/mol
Reaction energy: +33.2 ± 0.6 kcal/mol

---

Reactant: N#Cc1ccc(C(F)(F)F)cc1.NN
Product: N=C(NN)c1ccc(C(F)(F)F)cc1
Barrier: 47.6 ± 1.0 kcal/mol
Reaction energy: -17.8 ± 1.0 kcal/mol

Reactant: N#Cc1ccc(C(F)(F)F)cc1.NN
Product: N#CC1=C=CC(C(F)(F)F)=CC1.NN
Barrier: 86.6 ± 1.0 kcal/mol
Reaction energy: +88.3 ± 1.0 kcal/mol

---

Reactant: N#CO.NN
Product: N=C(O)NN
Barrier: 33.9 ± 0.3 kcal/mol
Reaction energy: -34.7 ± 0.3 kcal/mol

Reactant: N#CO.NN
Product: N#CNN.O
Barrier: 45.5 ± 0.4 kcal/mol
Reaction energy: -12.9 ± 0.4 kcal/mol

Reactant: N#CO.NN
Product: N=C([O-])[NH2+]N
Barrier: 47.8 ± 0.3 kcal/mol
Reaction energy: -19.9 ± 0.4 kcal/mol

---

Reactant: N#CB(O)O.NN
Product: N=C(NN)B(O)O
Barrier: 52.8 ± 0.5 kcal/mol
Reaction energy: -12.9 ± 0.5 kcal/mol

Reactant: N#CB(O)O.NN
Product: NN[NH+]=C=[B-](O)O
Barrier: 71.4 ± 0.5 kcal/mol
Reaction energy: +53.5 ± 0.5 kcal/mol

---

Reactant: N#CS.NN
Product: N=C(S)NN
Barrier: 45.8 ± 0.3 kcal/mol
Reaction energy: -21.1 ± 0.4 kcal/mol

Reactant: N#CS.NN
Product: N#CNN.S
Barrier: 47.3 ± 0.3 kcal/mol
Reaction energy: -1.0 ± 0.3 kcal/mol